Isomers by computed energy, kJ/mol (gas phase, electronic energies; best shapes found; machine-learned potential)

| isomer | energy |
|---|---|
| N#C[C@@]1(Br)S[C@H]1F | 0 |
| N#C[C@@]1(F)S[C@@H]1Br | 4 ± 2 |
| N#CS/C=C(/F)Br | 7 ± 2 |
| N#CC(F)(Br)C=S | 14 ± 2 |
| FC(Br)=C=NC=S | 141 ± 2 |

| isomer | energy |
|---|---|
| CC1=CC=CCCN1 | 0 |
| CC1=NCCCC=C1 | 5 ± 2 |
| C=C1C=CCCCN1 | 28 ± 2 |
| C=C/C=C\C=C(\C)N | 41 ± 2 |
| CC(=N)/C=C\C1CC1 | 86 ± 2 |
| C=CC/C=C(/C)N=C | 101 ± 2 |
| C[C-]1C=CCCC=[NH+]1 | 112 ± 2 |

| isomer | energy |
|---|---|
| CC1(C#N)C=C(N)CO1 | 0 |
| C/C(C#N)=C\C(N)=C/O | 26 ± 3 |
| C=C(C#N)/C=C(/N)CO | 29 ± 3 |
| C=C(C#[NH+])/C=C(/[NH-])CO | 309 ± 3 |

| isomer | energy |
|---|---|
| O=C1OC=C2C[SiH2]C=C12 | 0 |
| O=C=C1C[SiH2]CC1=C=O | 114 ± 3 |
| O=C1[O+]=CC2=C1C[SiH-]C2 | 159 ± 9 |
| O=C1C[SiH2]CC2=C1C2=O | 166 ± 3 |
| O=C1[C@]23C[SiH2]C[C@@]12C3=O | 176 ± 3 |
| O=C=C1C[SiH-]CC1C#[O+] | 298 ± 9 |

| isomer | energy |
|---|---|
| C=CCC1=CC=CC1 | 0 |
| C=CCC1C=CC=C1 | 10 ± 1 |
| C1=C[C@@H]2C[C@H]3C[C@@H]2[C@@H]13 | 19 ± 1 |
| C=C1C[C@@H]2CC=C[C@H]12 | 31 ± 1 |

| isomer | energy |
|---|---|
| C=CC1=C(O)C=NC1 | 0 |
| O=C1C=NCC=CC1 | 13 ± 2 |
| OC12C=NCC1=CC2 | 136 ± 2 |

| isomer | energy |
|---|---|
| CCCC/C=C\C(=O)CC | 0 |
| CC/C=C/CCC(=O)CC | 0 |
| CC[C@@H]1CC=C[C@@H](CC)O1 | 3 ± 2 |
| CC/C=C\C=C/C(O)CC | 55 ± 2 |

| isomer | energy |
|---|---|
| COCc1cn[nH]n1 | 0 |
| COCc1cnn[nH]1 | 15 ± 2 |
| CC1(CO)C=NN=N1 | 61 ± 2 |
| COCC1C=NN=N1 | 117 ± 2 |
| C1=NNNC12COC2 | 175 ± 2 |

| isomer | energy |
|---|---|
| C[C@@H]1CC[C@@H](O)O[C@@]1(C)F | 0 |
| CC[C@@H](C)[C@](C)(F)OC=O | 19 ± 3 |
| C[C@H](CCC=O)[C@@](C)(O)F | 26 ± 3 |
| C[C@H](C/C=C\O)[C@@](C)(O)F | 65 ± 3 |
| C=C(F)C(C)CCC(O)O | 87 ± 3 |

| isomer | energy |
|---|---|
| CONC(=C=CF)C(C)=N | 0 |
| C=C(N)C(=C=CF)NOC | 23 ± 3 |
| CON/C(C#CF)=C(\C)N | 74 ± 3 |
| CO[N-]C(=C=CF)C(C)=[NH2+] | 90 ± 3 |